Computed reactions, easiest found (electronic energies, gas phase; relative to separate molecules; machine-learned potential, ±4 kJ/mol)

Reactions of ClC1=C2CC2=CO1.O[C@@]1(Cl)[C@@H]2OP21
  O[C@]1(Cl)P2O[C@]21[C@@]1(Cl)OCC2=C1C2   barrier 162 kJ/mol, reaction energy -103 kJ/mol  (addition)